Computed reactions, easiest found (gas phase, no zero-point energy; products apart)

reaction, barrier, reaction energy (kcal/mol)
O=C=NC(F)(Cl)NC1CC1>>Cl.O=C=N/C(F)=N\C1CC1  29.9 ± 0.7  9.0 ± 0.7
O=C=NC(F)(Cl)NC1CC1>>F/C(Cl)=N\C1CC1.N#CO  42.6 ± 0.7  38.8 ± 0.7
O=C=NC(F)(Cl)NC1CC1>>F.O=C=N/C(Cl)=N\C1CC1  47.7 ± 0.7  8.8 ± 0.7
O=C=NC(F)(Cl)NC1CC1>>F/C(Cl)=N\C1CC1.N=C=O  51.1 ± 0.7  14.2 ± 0.7
CC(F)(C#CO)[SiH2]CO>>CC(F)(C=C=O)[SiH2]CO  25.3 ± 0.6  -29.5 ± 0.6
CC(F)(C#CO)[SiH2]CO>>CC(=C=C=O)[SiH2]CO.F  48.0 ± 0.6  -8.3 ± 0.6
CC(F)(C#CO)[SiH2]CO>>CC(=C=C(O)F)[SiH2]CO  52.7 ± 0.6  -11.9 ± 0.6
CC(F)(C#CO)[SiH2]CO>>C[C@@]1(F)[SiH2]CO[C@H]1[C]O  60.1 ± 2.1  12.5 ± 0.6
CC(F)(C#CO)[SiH2]CO>>CC1(F)C=C(O)OC[SiH2]1  69.4 ± 0.6  -42.6 ± 0.6